Calculated reactions, lowest barriers found (electronic energies, gas phase; products apart; closed-shell steps only; machine-learned potential)

{
 "reactant": "CC(=O)NSCC(=O)CN",
 "reactions_kj_mol": [
  {
   "product": "CC1=NSCC(O)(CN)O1",
   "reaction_energy": 8,
   "barrier": 154,
   "error": 3
  },
  {
   "product": "CC(=O)NSCC1(O)CN1",
   "reaction_energy": 90,
   "barrier": 257,
   "error": 3
  },
  {
   "product": "CC(=O)NSC/C(O)=C\\N",
   "reaction_energy": 35,
   "barrier": 288,
   "error": 3,
   "type": "[1,3] hydrogen shift"
  },
  {
   "product": "C=C=O.NCC(=O)CSN",
   "reaction_energy": 166,
   "barrier": 320,
   "error": 3,
   "type": "loss of ketene"
  },
  {
   "product": "C.NCC(=O)CSN=C=O",
   "reaction_energy": 86,
   "barrier": 363,
   "error": 3,
   "type": "loss of methane"
  }
 ]
}
{
 "reactant": "C=NN(/C=C/C)CC",
 "reactions_kj_mol": [
  {
   "product": "C#N.CC/C=N/CC",
   "reaction_energy": -72,
   "barrier": 153,
   "error": 3,
   "type": "loss of hydrogen cyanide"
  },
  {
   "product": "C#N.C/C=C/NCC",
   "reaction_energy": -56,
   "barrier": 243,
   "error": 2,
   "type": "loss of hydrogen cyanide"
  },
  {
   "product": "C/C=C/N=N\\C.C=C",
   "reaction_energy": 120,
   "barrier": 287,
   "error": 2,
   "type": "loss of ethylene"
  },
  {
   "product": "[CH]NN(/C=C/C)CC",
   "reaction_energy": 168,
   "barrier": 350,
   "error": 2,
   "type": "[1,2] hydrogen shift"
  }
 ]
}
{
 "reactant": "CO/C(C)=C(\\N=C\\O)NO",
 "reactions_kj_mol": [
  {
   "product": "COC(C)C(/N=C/O)=[NH+]\\[O-]",
   "reaction_energy": -32,
   "barrier": 141,
   "error": 3,
   "type": "[1,4] hydrogen shift"
  },
  {
   "product": "C=C(OC)C(=N)/N=C/O.O",
   "reaction_energy": -134,
   "barrier": 148,
   "error": 9,
   "type": "loss of water"
  },
  {
   "product": "CC(=O)/C(=N\\C(C)O)NO",
   "reaction_energy": -86,
   "barrier": 201,
   "error": 9,
   "type": "[1,5] shift of a group"
  }
 ]
}
{
 "reactant": "CN[C@@H]1C[C@@]1(O)ON",
 "reactions_kj_mol": [
  {
   "product": "CNC1CC1=O.NO",
   "reaction_energy": 111,
   "barrier": 232,
   "error": 2
  }
 ]
}